Substituent effects on [R]C(C)Cl with silane, computed (gas phase, no zero-point energy; relative to separate molecules; closed-shell steps only; lowest routes found; machine-learned potential, ±2 kJ/mol)

R = dihydroxyboryl: CC(Cl)B(O)O.[SiH4] → CC([SiH3])(Cl)B(O)O.[H][H]

barrier, kJ/mol
C#CC(C)Cl.[SiH4] → C#CC(C)([SiH3])Cl.[H][H]: 312
CC(Cl)C(F)F.[SiH4] → CC([SiH3])(Cl)C(F)F.[H][H]: 329
CCCl.[SiH4] → CC([SiH3])Cl.[H][H]: 330
CC(Cl)B(O)O.[SiH4] → CC([SiH3])(Cl)B(O)O.[H][H]: 332
CC(Cl)C1CCC1.[SiH4] → CC([SiH3])(Cl)C1CCC1.[H][H]: 335